Calculated reactions, lowest barriers found (electronic energies, gas phase; reactants and products apart; closed-shell steps only; machine-learned potential)

Reactions of C=C/N=N/S.CC(Cl)OCN1OO1

| product | reaction energy (kcal/mol) | barrier (kcal/mol) |
|---|---|---|
| C[C@@H](Cl)O[C@@H](C/C=N\NS)N1OO1 | -20.6 ± 0.9 | 50.6 ± 0.9 |

Reactions of C[C@@H](CF)[C@H](C#N)C=O

| product | reaction energy (kcal/mol) | barrier (kcal/mol) |
|---|---|---|
| C=CCF.N=C=CC=O | +44.2 ± 0.6 | 66.2 ± 0.6 |
| CC(CF)C(=C=N)C=O | +15.7 ± 0.6 | 78.3 ± 0.6 |

Reactions of C#CC(C=C)(CC)CCl

| product | reaction energy (kcal/mol) | barrier (kcal/mol) |
|---|---|---|
| C#C/C(=C\C)CCl.C=C | +21.0 ± 0.6 | 56.9 ± 0.6 |
| C=C.C=C=C(C=C)CCl | +21.7 ± 0.6 | 58.1 ± 0.6 |
| C#C.C=C=C(CC)CCl | +35.5 ± 0.6 | 68.3 ± 0.6 |

Reactions of O=CN1C=CC=CC1

| product | reaction energy (kcal/mol) | barrier (kcal/mol) |
|---|---|---|
| C=C/C=C\C=N\C=O | +23.5 ± 0.6 | 42.5 ± 0.6 |
| O[CH-][n+]1ccccc1 | +34.4 ± 0.6 | 46.5 ± 0.6 |
| O=CC1C=CC=NC1 | +14.9 ± 0.6 | 55.0 ± 0.6 |
| O=C[N+]1=CCC=C[CH-]1 | +32.5 ± 0.6 | 59.0 ± 0.6 |
| O=CN1[C@@H]2C=CC[C@@H]21 | +22.4 ± 0.6 | 73.2 ± 0.6 |

Reactions of C/N=C(/C=N)C(N)S

| product | reaction energy (kcal/mol) | barrier (kcal/mol) |
|---|---|---|
| C/N=C(/C=N)C([NH3+])[S-] | +13.3 ± 0.6 | 32.6 ± 0.6 |
| CN=C(C=N)C=N.S | +17.3 ± 0.6 | 40.6 ± 0.6 |
| CN[C@@]1(C=N)S[C@H]1N | -3.6 ± 0.6 | 58.2 ± 0.6 |
| C/N=C1/[C@@H](N)N[C@@H]1S | +7.4 ± 0.6 | 66.2 ± 0.6 |
| CNC(=C=N)C(N)S | +14.7 ± 0.6 | 70.0 ± 0.6 |
| CN[C@@]1(C=N)N[C@H]1S | +13.8 ± 0.6 | 74.8 ± 0.6 |
| C=N/C(=C\N)C(N)S | -0.4 ± 0.6 | 80.2 ± 2.1 |

Reactions of COCOCN.NC/C(F)=C\Cl

| product | reaction energy (kcal/mol) | barrier (kcal/mol) |
|---|---|---|
| COC[C@@](F)(CN)[C@@H](Cl)OCN | -23.0 ± 0.8 | 77.5 ± 0.8 |

Reactions of N#CN1C=CC=CC1

| product | reaction energy (kcal/mol) | barrier (kcal/mol) |
|---|---|---|
| C=C/C=C\C=N\C#N | +9.4 ± 0.6 | 31.6 ± 0.6 |
| N#CC1C=CC=NC1 | -7.3 ± 0.6 | 53.2 ± 0.6 |
| N#C[N+]1=CCC=C[CH-]1 | +31.0 ± 0.6 | 56.4 ± 0.6 |

Reactions of C[C@@H](O)[Si@H](N)C#N

| product | reaction energy (kcal/mol) | barrier (kcal/mol) |
|---|---|---|
| C[C@H](C#N)[Si@@H](N)O | -37.1 ± 0.5 | 43.2 ± 0.5 |
| C[C@H]1OC(=N)[Si@H]1N | +21.3 ± 0.5 | 72.5 ± 0.5 |

Reactions of OC1COC1=C=C=S

| product | reaction energy (kcal/mol) | barrier (kcal/mol) |
|---|---|---|
| C=CO.O=C=C=C=S | -15.2 ± 0.6 | 39.5 ± 2.1 |
| C=[O+]/C(C#C[S-])=C\O | +35.4 ± 2.1 | 52.6 ± 2.1 |
| O=CCOC#CC=S | +11.0 ± 0.6 | 56.2 ± 0.6 |
| O[C@@]12CO[C@@H]1C2=C=S | +22.8 ± 0.6 | 62.0 ± 0.6 |
| O=CCOC1=C=C1S | +31.8 ± 0.6 | 65.7 ± 0.6 |
| COC(=C=C=S)C=O | -8.4 ± 0.6 | 86.3 ± 0.6 |

Reactions of C=CC(F)P

| product | reaction energy (kcal/mol) | barrier (kcal/mol) |
|---|---|---|
| C=CC=[PH2]F | -3.5 ± 0.4 | 50.2 ± 0.4 |
| C=CC=P.F | +5.0 ± 0.4 | 51.4 ± 0.3 |
| C[C@@H]1P[C@@H]1F | -2.8 ± 0.3 | 57.6 ± 2.0 |
| F[C@@H]1C[C@H]1P | +5.6 ± 0.3 | 67.8 ± 2.0 |
| C=C=CP.F | +19.7 ± 0.4 | 72.8 ± 0.4 |

Reactions of CC[C@@H](C)[C@@H]1CC[C@H]1OC

| product | reaction energy (kcal/mol) | barrier (kcal/mol) |
|---|---|---|
| CC[C@@H](C)[C@H]1C=CC1.CO | +24.0 ± 0.4 | 78.5 ± 0.4 |

Reactions of BrC/N=C1\CCCNC1

| product | reaction energy (kcal/mol) | barrier (kcal/mol) |
|---|---|---|
| BrCNC1=CNCCC1 | -3.9 ± 0.6 | 65.2 ± 0.6 |
| C=C(CCC=N)NCBr | +8.4 ± 0.6 | 74.1 ± 0.6 |
| C=C(CNCC)/N=C\Br | +17.0 ± 0.6 | 92.6 ± 0.6 |
| BrCN[C@@]12CC[C@@H]1NC2 | +27.9 ± 0.6 | 101.7 ± 0.6 |